Calculated barriers (electronic energies, gas phase; closed-shell steps only; from a machine-learned potential)

Reactions of NCC#CCc1cccs1

| product | barrier (kcal/mol) | kind |
|---|---|---|
| NCC1=CC=C2SC=CC12 | 67.5 ± 0.7 |  |
| C#CCc1cccs1.C=N | 80.4 ± 0.7 |  |
| C(/Cc1cccs1)=C1/CN1 | 89.6 ± 2.1 |  |